Computed reactions and barriers (electronic energies, gas phase; products apart)

reactant: CC(C)[NH:1]C=[C:2]=N
product: CC(C)/[N:1]=C/[CH:2]=N
bonds: broken N1–H3; formed C2–H3
reaction energy: -0.83 ± 0.02 eV
barrier: 2.10 ± 0.02 eV

reactant: C[CH:1]([CH3:2])[NH:3]C=[C:4]=N
product: C[CH:1]=[CH2:2].N=[CH:4]C=[NH:3]
bonds: broken C1–N3, C2–H5; formed C4–H5
reaction energy: 0.28 ± 0.02 eV
barrier: 2.35 ± 0.02 eV

reactant: C[CH:1](NC=[C:3]=N)[CH3:2]
product: C/[CH:1]=[NH+]/[CH-][C:3](=N)[CH3:2]
bonds: broken C1–C2; formed C2–C3
reaction energy: 0.03 ± 0.02 eV
barrier: 2.70 ± 0.02 eV

reactant: C[CH:2]([CH3:1])[NH:3]C=C=N
product: C/[CH:2]=[N:3]\C=C=N.[CH4:1]
bonds: broken C1–C2, N3–H4; formed C1–H4
reaction energy: 0.56 ± 0.02 eV
barrier: 3.74 ± 0.09 eV


reactant: [NH2+]=P(C(=S)C[NH2:1])=[C:2]([O-])[F:3]
product: [FH:3].[NH2+]=P1=[C:2]([O-])[NH:1]CC1=S
bonds: broken N1–H4, C2–F3; formed N1–C2, F3–H4
reaction energy: -0.16 ± 0.03 eV
barrier: 0.97 ± 0.03 eV

reactant: NCC(=[S:1])[P:2](=[NH2+])=[C:3]([O-])[F:4]
product: NC[C-]1[S+:1]2[P:2]1(N)([F:4])[C:3]2=O
bonds: broken C3–F4; formed S1–P2, S1–C3, P2–F4
reaction energy: 0.09 ± 0.03 eV
barrier: 1.43 ± 0.03 eV

reactant: [NH2+]=P(C(=S)C[NH2:1])=[C:2](F)[O-:3]
product: NP1C(=S)C[NH:1][C:2]1(F)[OH:3]
bonds: broken N1–H4; formed N1–C2, O3–H4
reaction energy: -0.01 ± 0.03 eV
barrier: 1.83 ± 0.03 eV

reactant: [NH2+]=P(=C([O-])F)[C:2](C[NH2:1])=[S:3]
product: [NH2+]=P(=C([O-])F)[C:2]1([SH:3])C[NH:1]1
bonds: broken N1–H4; formed N1–C2, S3–H4
reaction energy: 0.60 ± 0.03 eV
barrier: 1.94 ± 0.03 eV

reactant: N[CH2:1]C(P(=[NH2+])=C([O-])F)=[S:2]
product: N/[CH:1]=C(\P(=[NH2+])=C(/[O-])F)[SH:2]
bonds: broken C1–H3; formed S2–H3
reaction energy: -0.26 ± 0.03 eV
barrier: 2.45 ± 0.03 eV

reactant: NCC(=S)P(=[NH2+:1])=[C:2](F)[O-:3]
product: NCC(=S)P1[NH:1][C:2]1(F)[OH:3]
bonds: broken N1–H4; formed N1–C2, O3–H4
reaction energy: 1.33 ± 0.03 eV
barrier: 3.07 ± 0.03 eV


reactant: CN(C)C[C:1]#C[SH:2]
product: CN(C)C[CH:1]=C=[S:2]
bonds: broken S2–H3; formed C1–H3
reaction energy: -0.55 ± 0.02 eV
barrier: 1.99 ± 0.02 eV